Loss of ammonia, calculated reaction energy and barrier (gas phase, electronic energies; products apart; closed-shell steps only)

reaction energy, barrier in kcal/mol
C/C(CN)=C(\C)CCN>>C=C/C(C)=C(/C)CN.N  12.3 ± 0.6  71.8 ± 0.6
CC(C)(N)[SiH3]>>C=C(C)[SiH3].N  12.8 ± 0.3  70.6 ± 0.3
CC1(N)OCCCO1>>C=C1OCCCO1.N  26.1 ± 0.6  74.4 ± 0.6
C=C[C@@](C#CP)(CF)[C@@H](N)O>>C=CC(C#CP)(C=O)CF.N  14.2 ± 0.8  39.6 ± 0.8
CC/C(=C\CN)NCN>>C=N/C(=C/CN)CC.N  14.7 ± 0.6  54.2 ± 0.6
C=C1C(C)(C)[C@@H](O)C[C@@]1(N)O>>C=C1C(=O)CC(O)C1(C)C.N  7.2 ± 0.8  43.6 ± 0.8